Computed reactions and their energies (gas phase, electronic energies; reactants and products apart; closed-shell steps only; from a machine-learned potential)

reaction, reaction energy (kcal/mol)
C=C=C=NNC(=C)O -> C=C(C#N)CC(=N)O | -74.8 ± 0.6
C=C=C=NNC(=C)O -> C=C(O)NC(=C)C#N | -57.4 ± 0.6
C=C=C=NNC(=C)O -> C=C=C1CC(O)=[NH+][N-]1 | -0.5 ± 0.6
C=C=C=NNC(=C)O -> C=C=C=NNC(C)=O | -22.7 ± 0.6
C=C=C=NNC(=C)O -> C=CC#[N+][N-]C(=C)O | -4.9 ± 0.6
NCC1=C(N)C1.N[C@@H](O)[C@H]1CO1 -> NC[C@@]1(O[C@H](N)[C@H]2CO2)C[C@H]1N | -33.5 ± 0.8
C#CCC1(CCl)CCO1 -> C#CCC1(Cl)CCOC1 | -14.4 ± 0.6
C#CCC1(CCl)CCO1 -> C#C/C=C(/CCl)CCO | -7.4 ± 0.6
C#CCC1(CCl)CCO1 -> C=C=C.ClCC1=CCO1 | +32.1 ± 0.6
C#CCC1(CCl)CCO1 -> C#CC/C(=C\Cl)CCO | -4.4 ± 0.6
C#CCC1(CCl)CCO1 -> C#CCC(=O)CCl.C=C | +9.4 ± 0.6
C#CCC1(CCl)CCO1 -> C#CC/C(=C/Cl)CCO | -4.5 ± 0.6
C#CCC1(CCl)CCO1 -> C#CCC(=C)CCl.C=O | +14.9 ± 0.6
C#CCC1(CCl)CCO1 -> C#CC/C(=C/CO)CCl | -2.9 ± 0.6
C#CCC1(CCl)CCO1 -> C#CCC(O)(C=C)CCl | -7.2 ± 0.6
CC(=O)[C@@](F)(Cl)[C@@]1(C)CN1C -> CC(=O)[C@]1(F)N(C)C[C@]1(C)Cl | -11.4 ± 0.8
CC(=O)[C@@](F)(Cl)[C@@]1(C)CN1C -> CC(=O)[C@]1(F)CN(C)[C@@]1(C)Cl | -9.2 ± 0.8
CC(=O)[C@@](F)(Cl)[C@@]1(C)CN1C -> C=NC(C)(C)C(F)(Cl)C(C)=O | -13.7 ± 0.8
CC(=O)[C@@](F)(Cl)[C@@]1(C)CN1C -> C=C(O)[C@@](F)(Cl)[C@@]1(C)CN1C | +9.4 ± 0.8
CCC(=O)C(C)C=S -> C/C=C/S.CC=C=O | +30.3 ± 0.6
CCC(=O)C(C)C=S -> CC/C(O)=C(\C)C=S | -3.8 ± 0.6
CCC(=O)C(C)C=S -> CCC(=O)/C(C)=C/S | -4.3 ± 0.6
CCC(=O)C(C)C=S -> C/C=C1/O[C@@H](S)[C@@H]1C | +19.1 ± 0.6
CCC(=O)C(C)C=S -> C[C@@H]1C(=O)CC[C@@H]1S | -15.7 ± 0.6
CCC(=O)C(C)C=S -> C/C=C(\O)C(C)C=S | +10.7 ± 0.6
C[C@@H]1C[C@H]1C(C)(C)N -> C/C=C/CC(C)(C)N | -6.9 ± 0.6
C[C@@H]1C[C@H]1C(C)(C)N -> CC1C[C-]1C(C)(C)[NH3+] | +73.1 ± 0.6
C[C@@H]1C[C@H]1C(C)(C)N -> C=CC(C)C(C)(C)N | -4.1 ± 0.6
C[C@@H]1C[C@H]1C(C)(C)N -> CC(C)=N.CC1CC1 | +17.3 ± 0.6
CC1(CN)C=NC(=O)C1 -> C[C@@]12C=N[C@@](O)(C1)NC2 | +8.4 ± 0.6
CC1(CN)C=NC(=O)C1 -> CC1(C=N)CNC(=O)C1 | -9.7 ± 0.6
CC1(CN)C=NC(=O)C1 -> C[C@@]1(CN)C[C@@H]1N=C=O | +14.6 ± 0.6
CC1(CN)C=NC(=O)C1 -> CC1(CN)C=NC(O)=C1 | +13.1 ± 0.6
CC1(CN)C=NC(=O)C1 -> C=N.CC1C=NC(=O)C1 | +23.8 ± 0.6
C=CC/C=C/Br.N=C/C(S)=C\O -> C=CC[C@@H]1NC=C(S)[C@@H](O)[C@H]1Br | -30.8 ± 0.8
C=CC/C=C/Br.N=C/C(S)=C\O -> C=CCC[C@@H](Br)[C@H](O)C(=S)C=N | -17.5 ± 0.8
C=CC/C=C/Br.N=C/C(S)=C\O -> C[C@@H](C/C=C/Br)[C@@](S)(C=N)C=O | -16.9 ± 0.8
CC/C(Br)=C1/PCC1=O -> C/C=C(/Br)C(=P)C(C)=O | +9.0 ± 0.6
CC/C(Br)=C1/PCC1=O -> C[C@@H]1OC2=C(PC2)[C@@H]1Br | +12.6 ± 0.6
CC/C(Br)=C1/PCC1=O -> CC/C(Br)=C1/P2CC12O | +24.5 ± 0.6
CC/C(Br)=C1/PCC1=O -> CC/C(Br)=C1/PC=C1O | +12.5 ± 0.6
CC/C(Br)=C1/PCC1=O -> CC/C(Br)=C\PC=C=O | +7.7 ± 0.6
CC/C(Br)=C1/PCC1=O -> CC/C(Br)=C/PC=C=O | +7.2 ± 0.6
C=CB1CC(=O)C2(SN1)SS2 -> C=CB1CC(=O)C(S[S-])=[S+]N1 | -0.9 ± 0.8
C=CB1CC(=O)C2(SN1)SS2 -> C=CB1NSC2(SS2)C(=C)O1 | -11.7 ± 0.8
C=CB1CC(=O)C2(SN1)SS2 -> C=CB1CC(=O)SC(=S)SN1 | -8.5 ± 0.8
C=CB1CC(=O)C2(SN1)SS2 -> C/C=[B-]1/CC(=O)C2(SS2)[S+]=N1 | +38.2 ± 2.1
C#C/C(SN)=C(/N)OC -> C#CC(=S)C(=N)OC.N | +3.8 ± 0.6
CC/C(F)=C(/C)NC(N)CC -> CCC(F)C(C)=N.CCC=N | +10.6 ± 0.8
CC/C(F)=C(/C)NC(N)CC -> CC/C=N/C(C)=C(/F)CC.N | +11.0 ± 0.8
CC/C(F)=C(/C)NC(N)CC -> CC[C@@H](F)/C(C)=N/[C@@H](N)CC | -4.8 ± 0.8
CC/C(F)=C(/C)NC(N)CC -> CC/C(F)=C(/C)N.CCC=N | +15.8 ± 0.8
CC/C(F)=C(/C)NC(N)CC -> C.C=C(F)/C(C)=N/C(N)CC | +16.3 ± 0.8